Computed barriers and reaction energies (gas phase, electronic energies; products apart)

CO/[N:1]=C(\N)[OH:2] → CO[NH:1]C(N)=[O:2] ([1,3] hydrogen shift): broken O2–H3; formed N1–H3; ΔE -9.2 ± 0.4 kcal/mol, barrier 36.7 ± 0.4 kcal/mol

CO/N=C(\[NH2:1])[OH:2] → CO/N=C(\[NH-:1])[OH2+:2] ([1,3] hydrogen shift): broken N1–H3; formed O2–H3; ΔE 63.3 ± 0.4 kcal/mol, barrier 69.0 ± 0.4 kcal/mol

CO/[N:1]=C(/O)[NH2:2] → CO[NH:1]C(O)=[NH:2] (rearrangement): broken N2–H3; formed N1–H3; ΔE 6.3 ± 0.4 kcal/mol, barrier 69.6 ± 0.4 kcal/mol

O/C(=N/[O:2][CH3:1])[NH2:3] → OC(N=[O:2])=[NH:3].[CH4:1] (loss of methane): broken C1–O2, N3–H4; formed C1–H4; ΔE 29.5 ± 0.5 kcal/mol, barrier 77.5 ± 2.1 kcal/mol

C[O:1][C@H:2](O)/N=C(/[C@H]1NC1=S)[SH:3] → C[OH:1].O/[CH:2]=N/C(C1NC1=S)=[S:3] (loss of methanol): broken O1–C2, S3–H4; formed O1–H4; ΔE 9.2 ± 0.8 kcal/mol, barrier 15.6 ± 0.8 kcal/mol

C[O:1][C@H:2](O)/N=C(/[C@H]1NC1=S)[SH:3] → C[OH:1].O/[CH:2]=N\C(C1NC1=S)=[S:3] (loss of methanol): broken O1–C2, S3–H4; formed O1–H4; ΔE 8.2 ± 0.8 kcal/mol, barrier 21.2 ± 0.8 kcal/mol

CO[C@H:1]([OH:2])/[N:3]=C(\S)[C@H]1NC1=S → CO[CH:1]=[O:2].S=C1NC1C(S)=[NH:3] (fragmentation): broken C1–N3, O2–H4; formed N3–H4; ΔE 0.9 ± 0.8 kcal/mol, barrier 48.8 ± 0.8 kcal/mol

CO[C@H](O)/N=C(\S)[C@@H]1C(=[S:2])[NH:1]1 → CO[C@H](O)/N=C(\S)[C@@H]1C([SH:2])=[N:1]1 ([1,3] hydrogen shift): broken N1–H3; formed S2–H3; ΔE 2.5 ± 0.8 kcal/mol, barrier 62.5 ± 0.8 kcal/mol